Computed reactions, easiest found (electronic energies, gas phase; products apart; closed-shell steps only)

reaction, barrier, reaction energy (kcal/mol)
C=C[Si@@H]1O[C@@H]2[BH2-][O+]2[C@@H](C)[C@H]1C>>C=C[SiH2]O[C@@H]1[BH2-][O+]1[C@@H](C)C=C,82.0 ± 0.8,27.0 ± 0.8
C=C[Si@@H]1O[C@@H]2[BH2-][O+]2[C@@H](C)[C@H]1C>>C=C[Si@H](O)[C@H](C)[C@H](C)[O+]1[BH-]=C1,92.4 ± 0.8,35.3 ± 0.8
COC/C=C/OCC=O>>C=COC(C=O)COC,47.6 ± 0.4,-0.6 ± 0.4
COC/C=C/OCC=O>>C=CCOCC=O.C=O,53.0 ± 0.4,13.8 ± 0.4
COC/C=C/OCC=O>>C=C=O.COCCC=O,65.7 ± 0.4,1.8 ± 0.4
COC/C=C/OCC=O>>COC/C=C/O/C=C/O,70.6 ± 0.4,9.4 ± 0.4
F/C=C\OCCF>>C=CF.O=CCF,52.1 ± 0.6,5.3 ± 0.5
F/C=C\OCCF>>C=CO/C=C\F.F,66.8 ± 0.5,10.4 ± 0.5
F/C=C\OCCF>>C=CF.O/C=C\F,72.9 ± 0.5,11.3 ± 0.5
F/C=C\OCCF>>F[C@@H]1CCO[C@H]1F,88.3 ± 0.6,-31.7 ± 0.5
CO[C@@H]1CNN=C[C@@H](C)[C@@H]1N>>C/C=C/[N-]NCC(C=[NH2+])OC,70.2 ± 2.2,62.7 ± 2.2
CO[C@@H]1CNN=C[C@@H](C)[C@@H]1N>>CO.C[C@@H]1C=NNC=C[C@H]1N,72.3 ± 0.8,12.3 ± 0.8
CO[C@@H]1CNN=C[C@@H](C)[C@@H]1N>>CO[C@@H]1CNN[C][C@@H](C)[C@@H]1N,80.5 ± 0.8,42.0 ± 0.8
CO[C@@H]1CNN=C[C@@H](C)[C@@H]1N>>CO[C@H](C=N)[C@@H](N)[C@H](C)C=N,84.2 ± 0.9,-5.1 ± 0.8
CO[C@@H]1CNN=C[C@@H](C)[C@@H]1N>>C.C[C@@H]1C=NNCC(=O)[C@H]1N,89.1 ± 2.1,-4.8 ± 0.8